[R]CC(=O)F with methoxymethyl cation (halogen transfer): calculated barriers for 10 substituents R (gas phase, electronic energies; relative to the pair in contact; products in contact; lowest routes found; machine-learned potential, ±3 kJ/mol)

R = methyl: C=[O+]C.CCC(=O)F → CCC#[O+].COCF

R,barrier relative to R = H / kJ/mol,reaction energy / kJ/mol
mercapto,+7,+30
hydroxy,+5,+46
2-hydroxyethyl,-9,+18
H,0,+31
trifluoromethoxy,+9,+58
methylsulfonyl,+47,+84
methylsulfinyl,+29,+67
methyl,-7,+22
dimethylamino,-6,+19
aminomethyl,-4,+12
(R = H: 56 kJ/mol)